Isomers, calculated energies in kcal/mol (electronic energies, gas phase; best shapes found; from a machine-learned potential)

CN1CCN[Si@@](C)(N)[C@@H]1N < CN1CCN(N)[Si@@H](C)[C@@H]1N < CNCCN(N)[SiH](C)C=N < CN1CCN(N)[Si-](C)C1[NH3+]
0.0, 53.8 ± 0.7, 65.7 ± 0.7, 107.5 ± 0.7

---

C=C(N)C(=C)CC(C)(F)F < CC(F)(F)CC1CCC1=N < CC(F)(F)CC1=C(N)CC1 < CCC(=C=N)CC(C)(F)F < CCC(N)=C=CC(C)(F)F
0.0, 1.4 ± 0.7, 3.6 ± 0.7, 6.4 ± 0.7, 14.7 ± 0.7

---

C/[O+]=C1/COCO1 < C[O+]1COCC1=O < C/[O+]=C1/C[OH+][CH-]O1
0.0, 18.0 ± 0.3, 77.5 ± 0.3

---

C=CB(CC=O)NC < C=C1OCCB1NC < C=CB(NC)C(=C)O < C#CB(CCO)NC < C=C(B=NC)OCC < C/N=[B-]1\CC[O+]=C1C
0.0, 2.1 ± 0.6, 10.3 ± 0.6, 17.7 ± 0.6, 28.6 ± 0.6, 39.7 ± 0.6

---

CC[C@@H]1C=C(C)O[C@H]1C ≈ CCC(=CC(C)=O)CC < C/C=C(/CC)CC(C)=O < C=CC(CC)CC(C)=O < CCC1CC(C)=[O+][C-]1C < CCC1=C[C-](C)[OH+]C1C
0.0, 0.0, 1.8 ± 0.4, 4.5 ± 0.4, 47.6 ± 2.0, 78.1 ± 0.4

---

COCC(O)=C=O < O[C]C1COCO1 < COCOC#CO
0.0, 26.2 ± 0.3, 37.2 ± 0.3